Loss of hydrogen bromide, calculated barrier and reaction energy (gas phase, no zero-point energy; products apart; closed-shell steps only; ±0.6 kcal/mol)

barrier, reaction energy in kcal/mol
- C=C([C@@](C)([SiH3])Cl)[C@](N)(O)Br → Br.C=C(C(N)=O)C(C)([SiH3])Cl: 5, -10
- NSC(O)=C=CBr → Br.C#CC(=O)SN: 21, +4
- CN1C(=N)CCC1Br → Br.CN1C=CCC1=N: 32, +25
- C[C@@H]1C[C@@H](C)C1[C@@](O)(Cl)Br → Br.C[C@@H]1C[C@@H](C)C1=C(O)Cl: 40, +19
- CC(=C=O)OC(C)Br → Br.C=COC(C)=C=O: 41, +24
- CC(=O)C(C)C(=O)Br → Br.CC(=O)C(C)=C=O: 47, +21
- C=C[C@@H](Br)C[C@H](C)ON → Br.C=C/C=C/C(C)ON: 48, +17
- C/C=C(/Br)C(C)C(C)C → Br.CC=C=C(C)C(C)C: 62, +30
- C/C=C(/Br)C(C)C(C)C → Br.CC#CC(C)C(C)C: 64, +29
- CCCC(=O)C/C(Br)=C\C#N → Br.CCCC(=O)CC#CC#N: 78, +33